Calculated reaction path (gas phase, no zero-point energy; from a machine-learned potential, ±3 kJ/mol)

CN[C@@]1(CO)CN[C@@H]1F → CN[C@@]12CN[C@@H]1OC2.F (loss of hydrogen fluoride)

Reactant (Å):
C -2.0 0.8 0.5
N -0.6 0.9 0.9
C 0.3 0.1 0.1
C 0.2 0.4 -1.4
O -0.9 -0.2 -2.0
C 1.7 0.2 0.7
N 1.5 -1.1 1.3
C 0.3 -1.3 0.5
F 0.6 -2.2 -0.6
H -2.3 1.2 -0.5
H -2.6 1.3 1.3
H -2.3 -0.2 0.5
H -0.3 1.9 0.9
H 0.2 1.4 -1.6
H 1.2 -0.0 -1.9
H -0.8 -1.2 -2.0
H 2.5 0.2 -0.1
H 1.9 1.0 1.4
H 2.2 -1.8 1.3
H -0.5 -1.8 1.0

Transition state (Å), 147 kJ/mol above it:
C -1.9 1.1 0.9
N -0.5 1.2 1.0
C 0.2 0.2 0.1
C 0.0 0.4 -1.4
O -0.4 -0.7 -2.1
C 1.7 -0.1 0.6
N 1.1 -1.4 1.0
C -0.0 -1.2 0.5
F 1.5 -2.1 -1.4
H -2.3 1.2 -0.2
H -2.4 1.9 1.5
H -2.3 0.2 1.2
H -0.1 2.1 0.8
H -0.8 1.2 -1.6
H 1.0 0.8 -1.8
H 0.4 -1.4 -1.9
H 2.4 -0.2 -0.2
H 2.0 0.5 1.4
H 1.6 -2.2 1.3
H -0.8 -2.0 0.4

Product (Å), at 46 kJ/mol:
C -2.0 1.5 0.7
N -0.6 1.3 1.0
C 0.1 0.3 0.2
C -0.1 0.2 -1.3
O -0.2 -1.3 -1.2
C 1.5 -0.0 0.7
N 1.1 -1.4 0.9
C -0.2 -1.2 0.3
F 2.0 -2.4 -1.9
H -2.1 2.0 -0.3
H -2.4 2.2 1.5
H -2.5 0.6 0.8
H -0.0 2.1 1.1
H -1.0 0.6 -1.7
H 0.7 0.5 -1.9
H 1.1 -2.1 -1.7
H 2.3 0.1 -0.1
H 1.9 0.5 1.5
H 1.7 -2.2 0.6
H -1.0 -1.8 0.7

Bond lengths, start to saddle to product (Å; atoms in order): O5-H16 0.96, 1.03, 1.62; C8-F9 1.41, 2.58, 3.31; O5-C8 3.04, 2.63, 1.48; F9-H16 2.19, 1.42, 0.95